[1,3] hydrogen shift, calculated barrier and reaction energy (electronic energies, gas phase; closed-shell steps only)

(barrier, reaction energy; eV)
CC(=O)[SH+]Cc1cccs1>>CC(=O)SCC1C=CC=[S+]1  0.97 ± 0.03  -0.36 ± 0.03
CC(=O)[BH-](CS)[S+]=N>>CC(=O)B(CS)SN  1.60 ± 0.02  -1.86 ± 0.03
CS(=O)(=O)CC(=O)CC(O)C(N)=O>>CS(=O)(=O)CC(=O)CC(O)C(=N)O  2.17 ± 0.04  0.64 ± 0.04
N#CCC(=O)C[C@H](O)[C@H]1CO1>>N#C/C=C(/O)C[C@H](O)[C@H]1CO1  2.67 ± 0.03  -0.01 ± 0.03
C=C(NS)C1=C(N)N(C)C1>>C=C(NS)C1=C([NH-])[NH+](C)C1  2.69 ± 0.03  0.98 ± 0.03
C#CCC(=O)CCO>>C#C/C=C(/O)CCO  2.73 ± 0.01  0.21 ± 0.01
CCC(O)CC(=O)C[SiH3]>>CCC(O)C/C(O)=C/[SiH3]  2.74 ± 0.03  0.45 ± 0.03
O=C(O)CC(=O)CCO>>O=C(O)/C=C(\O)CCO  2.77 ± 0.02  -0.03 ± 0.02
CCC(N=O)SC>>CC/C(=N/O)SC  2.86 ± 0.02  -0.68 ± 0.02
CC(=O)CC(O)OC(F)(F)F>>C/C(O)=C\C(O)OC(F)(F)F  2.90 ± 0.03  0.51 ± 0.03
CCC(=O)CC(O)B(O)O>>C/C=C(/O)CC(O)B(O)O  3.01 ± 0.03  0.61 ± 0.03
CC1=C(N)CCC(F)O1>>C[C@H]1O[C@H](F)CCC1=N  3.09 ± 0.03  -0.06 ± 0.03
COCCC(=O)CCO>>COCC/C(O)=C/CO  3.19 ± 0.02  0.43 ± 0.02
CS(=O)CC(=O)CC(O)C1CC1>>CS(=O)C/C(O)=C/C(O)C1CC1  3.21 ± 0.04  0.35 ± 0.04
CC(=O)c1occc1C>>C=C1C=COC1C(C)=O  4.21 ± 0.02  0.84 ± 0.02